Isomers, calculated energies in kJ/mol (gas phase, no zero-point energy; best shapes found; ±3 kJ/mol)

isomer,energy
CCC(Cl)C(=N)C(C)=N,0
CC/C(Cl)=C(\N)C(C)=N,3
C=C(N)/C(N)=C(\Cl)CC,27